Calculated reaction energies (gas phase, electronic energies; products apart; closed-shell steps only; ±0.7 kcal/mol)

CS(=O)C1=CCCC1

| product | reaction energy (kcal/mol) |
|---|---|
| [CH2-][S+](O)C1=CCCC1 | 29 |
| C[S+](O)C1=C[CH-]CC1 | 24 |
| C[S+](O)[C-]1CC2CC12 | 59 |


CSC1=CCCC1C1CCC1

| product | reaction energy (kcal/mol) |
|---|---|
| C=C.C=CC1CCC=C1SC | 24 |


FC(F)(F)C1=CCCC1S

| product | reaction energy (kcal/mol) |
|---|---|
| FC(F)(F)C1=CCC=C1.S | 16 |
| FC(F)(F)[C@@]12CCC[C@@H]1S2 | -6 |
| CC/C=C(\C=S)C(F)(F)F | 16 |
| FC(F)(F)/C=C/CCC=S | 18 |
| F.FC(F)=C1C=CCC1S | 27 |
| FC1(F)[C@@H]2CC[C@H](S)[C@@]21F | 30 |
| FC(F)(F)C1=CCC(S)C1 | 0 |
| FC(F)(F)/C=C/C/C=C\S | 17 |


Clc1ccc(C2=CCCC2)cc1

| product | reaction energy (kcal/mol) |
|---|---|
| C=C(c1ccc(Cl)cc1)C1CC1 | 25 |


CS(=O)(=O)C1CCC=C1C=O

| product | reaction energy (kcal/mol) |
|---|---|
| CS(=O)(O)=C1CCC=C1C=O | 44 |
| C[SH](=O)=O.O=CC1=CCC=C1 | 32 |
| C=S(=O)(O)C1CCC=C1C=O | 48 |
| CS1(=O)=C2CCC=C2C(O)O1 | 53 |
| O=S1(=O)C[C@@H]2CC[C@H]1/C2=C/O | 4 |
| C=S1(=O)OC2CCC1C2C=O | 50 |
| CS1(=O)=C2CCC(O1)C2C=O | 65 |


CC(=O)OC1=CCCC1C1CCC1

| product | reaction energy (kcal/mol) |
|---|---|
| C1=CCCC=1C1CCC1.CC(=O)O | 72 |